Computed reactions, easiest found (electronic energies, gas phase; from a machine-learned potential, ±3 kJ/mol)

# FC1=C2COC(C2)ON1
1. C=C(COC=O)C(=N)F; activation energy 22 kJ/mol, energy change -308 kJ/mol